Isomers, calculated energies in kcal/mol (electronic energies, gas phase; best shapes found; from a machine-learned potential, ±0.6 kcal/mol)

isomer,energy
CC(=O)[C@H]1NCC[C@@H]1O,0.0
CC(=O)[C@H]1NCC[C@H]1O,0.5
CC(=O)CC(O)CC=N,2.4
CC1=CC(O)CCNO1,43.2
C=C(C)ONCCC=O,52.0
C[C@H]1ONCC[C@@H]2O[C@H]12,58.3
C=C=CC(O)CCNO,71.8